Calculated reactions, lowest barriers found (electronic energies, gas phase; products apart; closed-shell steps only; machine-learned potential)

reaction, barrier, reaction energy (kJ/mol)
C#C[C@@H](Cl)[C@H](CC)OC >> C#C/C=C(/CC)OC.Cl  239 ± 3  33 ± 3
C#C[C@@H](Cl)[C@H](CC)OC >> C#CC(Cl)/C=C\C.CO  325 ± 3  76 ± 3
C#C[C@@H](Cl)[C@H](CC)OC >> C=C1CC[C@H](OC)[C@@H]1Cl  327 ± 3  -133 ± 3
C#C[C@@H](Cl)[C@H](CC)OC >> C#CC(Cl)CCC.C=O  361 ± 9  40 ± 3
C#C[C@@H](Cl)[C@H](CC)OC >> C#C/C(Cl)=C\OC.CC  463 ± 3  89 ± 3
C[C@@H](N)[C@](C)(N)O >> CC(=O)C(C)N.N  180 ± 2  43 ± 2
C[C@@H](N)[C@](C)(N)O >> CC(=N)C(C)N.O  219 ± 2  64 ± 2
C[C@@H](N)[C@](C)(N)O >> C.CC(N)C(N)=O  329 ± 2  -15 ± 2
C[C@@H](N)[C@](C)(N)O >> C/C(N)=C(/C)O.N  337 ± 2  88 ± 2
C=C(NN)C(=N)COC >> C=C([N-]N)C(=[NH2+])COC  155 ± 3  118 ± 9
C=C(NN)C(=N)COC >> C=C(N)C(=C)NN.C=O  255 ± 3  51 ± 3
C=C(NN)C(=N)COC >> COCC(=N)/C(C)=N\N  257 ± 3  -29 ± 3
C=C(NN)C(=N)COC >> C=CC(=N)COC.N=N  362 ± 9  106 ± 3